Computed reactions and their energies (gas phase, no zero-point energy; reactants and products apart; closed-shell steps only; machine-learned potential)

reaction, reaction energy (kcal/mol)
C/N=C(\C)ON.CC(=N)C(Cl)Cl >> C=N[C@](C)(N[C@@H](C)C(Cl)Cl)ON  -5.6 ± 0.8
CN[C@H]1CN1[C@H](C)P >> [CH2-]/[N+](=C\NC)C(C)P  23.3 ± 0.6
CN[C@H]1CN1[C@H](C)P >> CNCC/N=C(/C)P  -13.2 ± 0.6
CN[C@H]1CN1[C@H](C)P >> C/N=C\CNC(C)P  -7.2 ± 0.6
CN[C@H]1CN1[C@H](C)P >> CN/C(C)=N\C(C)P  -27.0 ± 0.6
CN[C@H]1CN1[C@H](C)P >> C/C=N/C(CP)NC  -18.4 ± 0.6
CN[C@H]1CN1[C@H](C)P >> CNC1[CH-][NH+]1C(C)P  47.6 ± 0.6
CN[C@H]1CN1[C@H](C)P >> CN[C@@H](C)N1P[C@H]1C  -13.6 ± 0.6
N=CCC(N)(O)CO >> N.N=CCC(=O)CO  9.7 ± 0.6
N=CCC(N)(O)CO >> N[C@H]1C[C@](N)(O)CO1  -7.7 ± 0.6
N=CCC(N)(O)CO >> N=CC/C(N)=C/O.O  15.2 ± 0.6
N=CCC(N)(O)CO >> N[C@H]1C[C@@](O)(CO)N1  8.6 ± 0.6
S=C1CC=CS1 >> Sc1cccs1  -8.7 ± 0.4
S=C1CC=CS1 >> [S-]C1=CCC=[S+]1  36.6 ± 2.0
S=C1CC=CS1 >> S=C1CC[C]S1  48.1 ± 0.5